Lowest calculated barriers found (gas phase, no zero-point energy; products apart; closed-shell steps only)

C=C(F)C1(C#CC)CCC1
  C#CC1(C#CC)CCC1.F   reaction energy 27.8 ± 0.7 kcal/mol; barrier 74.4 ± 0.7 kcal/mol  (loss of hydrogen fluoride)

---

C#CC(N)(S)CC
  C#CC([NH3+])([S-])CC   reaction energy 20.6 ± 0.5 kcal/mol; barrier 30.2 ± 0.5 kcal/mol  ([1,3] hydrogen shift)
  C#CC(=N)CC.S   reaction energy 12.0 ± 0.5 kcal/mol; barrier 42.4 ± 0.5 kcal/mol  (loss of hydrogen sulfide)
  CCC1(S)[C-]=C[NH2+]1   reaction energy 51.4 ± 0.5 kcal/mol; barrier 57.6 ± 0.5 kcal/mol  (ring closure (ring of 4))
  C=C1SC1(N)CC   reaction energy -16.9 ± 0.5 kcal/mol; barrier 60.0 ± 0.5 kcal/mol
  NC1=C(S)CCC1   reaction energy -39.8 ± 0.5 kcal/mol; barrier 72.7 ± 0.5 kcal/mol
  C#CC(N)=S.CC   reaction energy 4.4 ± 0.5 kcal/mol; barrier 76.1 ± 0.5 kcal/mol  (loss of ethane)

---

CC1(C2CC2)C=CO1
  C/C(=C\C=O)C1CC1   reaction energy -24.1 ± 0.3 kcal/mol; barrier 22.4 ± 0.3 kcal/mol  (ring opening)
  C/C(=C/C=O)C1CC1   reaction energy -23.3 ± 0.3 kcal/mol; barrier 25.9 ± 0.4 kcal/mol  (ring opening)
  C#C.CC(=O)C1CC1   reaction energy 11.1 ± 0.4 kcal/mol; barrier 77.3 ± 0.4 kcal/mol  (retro-[2+2] cycloaddition)